Loss of ethylene, calculated (gas phase, no zero-point energy; closed-shell steps only)

barrier in kcal/mol
CCC(=O)C(=O)O → C=C.O=CC(=O)O: 83.7 ± 0.3
CCC(=O)C(=O)O → C=C.O=C=C(O)O: 86.6 ± 0.3
C=CC(C)(CCC)C(=N)NS → C=C.C=CC(C)(C)C(=N)NS: 97.5 ± 2.2
CCC(C)(N=N)OC → C=C.CO/C(C)=N/N: 49.2 ± 0.6
CCN(C#N)CC(C)C → C=C.CC(C)CNC#N: 77.3 ± 0.6
CCC1C=CSOC1 → C1=CCSOC1.C=C: 64.5 ± 0.6